Easiest computed reactions found for FC(F)(F)[SiH2]Cl, by partner (gas phase, electronic energies; reactants and products apart; closed-shell steps only; from a machine-learned potential, ±3 kJ/mol)

| partner | products | barrier (kJ/mol) | reaction energy (kJ/mol) |
|---|---|---|---|
| ozone | OOO[SiH](Cl)C(F)(F)F | 61 | -324 |
| formonitrile oxide | C=NO[SiH](Cl)C(F)(F)F | 73 | -254 |
| acetic acid | CC(O)(Cl)O[SiH2]C(F)(F)F | 101 | +33 |
| phosphaethene | FC(F)(F)[SiH2]CPCl | 108 | -76 |
| 1,3-butadiene | C/C=C\C[SiH](Cl)C(F)(F)F | 112 | -141 |
| hydrogen chloride | FC(F)(F)[SiH](Cl)Cl.[H][H] | 158 | -78 |
| aniline | N[C@@H]1C=C[C@@H]([Si@H](Cl)C(F)(F)F)C=C1 | 159 | +23 |
| trimethylphosphine | CP(C)Cl.C[SiH2]C(F)(F)F | 337 | +30 |